Calculated reactions, lowest barriers found (gas phase, electronic energies; reactants and products apart; closed-shell steps only; from a machine-learned potential)

{
 "reactant": "C=C(Cl)C(=O)S.NSC(O)Br",
 "reactions_kcal_mol": [
  {
   "product": "NSC(O)(Br)C/C(Cl)=C(\\O)S",
   "reaction_energy": -12.9,
   "barrier": 50.8,
   "error": 0.8,
   "type": "addition"
  },
  {
   "product": "NS[C@@H](Br)OC[C@@H](Cl)C(=O)S",
   "reaction_energy": -9.7,
   "barrier": 51.1,
   "error": 0.8,
   "type": "addition"
  }
 ]
}

{
 "reactant": "C=CC(=C)S.N/C=C1\\OC1=O",
 "reactions_kcal_mol": [
  {
   "product": "C=C(S)[C@@H]1C[C@@]1(C=N)C(=O)O",
   "reaction_energy": -62.3,
   "barrier": 10.0,
   "error": 0.8
  },
  {
   "product": "C=CC(=S)C[C@@H](N)[C@@H]1OC1=O",
   "reaction_energy": -33.7,
   "barrier": 16.7,
   "error": 0.8,
   "type": "addition"
  }
 ]
}

{
 "reactant": "CCC(=O)C(=O)/N=C\\O",
 "reactions_kcal_mol": [
  {
   "product": "CCC(=O)/C(O)=N/C=O",
   "reaction_energy": 1.0,
   "barrier": 4.9,
   "error": 0.6,
   "type": "[1,5] hydrogen shift"
  },
  {
   "product": "C/C=C1/OC1(O)/N=C\\O",
   "reaction_energy": 43.4,
   "barrier": 65.3,
   "error": 0.6
  },
  {
   "product": "O=C1CCO/C1=N\\CO",
   "reaction_energy": 16.1,
   "barrier": 101.3,
   "error": 0.7
  }
 ]
}

{
 "reactant": "C=CCN1CCC(N)C1",
 "reactions_kcal_mol": [
  {
   "product": "C=[C-]C[NH+]1CCC(N)C1",
   "reaction_energy": 64.9,
   "barrier": 68.9,
   "error": 0.6,
   "type": "[1,3] hydrogen shift"
  },
  {
   "product": "C=CCN(C)CCC=N",
   "reaction_energy": 15.2,
   "barrier": 98.8,
   "error": 0.6
  },
  {
   "product": "C=CCN(CC)CC=N",
   "reaction_energy": 13.1,
   "barrier": 99.0,
   "error": 0.6
  }
 ]
}

{
 "reactant": "CB(C)COc1ccccc1",
 "reactions_kcal_mol": [
  {
   "product": "CB(C)COC1=CC=C=CC1",
   "reaction_energy": 74.8,
   "barrier": 110.5,
   "error": 0.8
  }
 ]
}

{
 "reactant": "CB(C)Cc1ccncc1",
 "reactions_kcal_mol": [
  {
   "product": "C=C1C=CN(B(C)C)C=C1",
   "reaction_energy": -7.8,
   "barrier": 79.0,
   "error": 0.7,
   "type": "[1,5] shift of a group"
  },
  {
   "product": "CB1CC2=CCN=CC2C1",
   "reaction_energy": 19.8,
   "barrier": 88.6,
   "error": 2.1
  },
  {
   "product": "CB1CC2=CC(C1)N=CC2",
   "reaction_energy": 62.8,
   "barrier": 92.5,
   "error": 0.7
  },
  {
   "product": "CB(C)CC1=C=CN=CC1",
   "reaction_energy": 74.9,
   "barrier": 115.1,
   "error": 0.7
  }
 ]
}

{
 "reactant": "CNS[C@@H](C)[C@H](O)[SiH3]",
 "reactions_kcal_mol": [
  {
   "product": "CCSNC.O=C[SiH3]",
   "reaction_energy": 22.0,
   "barrier": 94.7,
   "error": 0.6
  }
 ]
}

{
 "reactant": "FC1(Cl)NOO1.O[C@@H]1C[C@@]1(F)Cl",
 "reactions_kcal_mol": [
  {
   "product": "O=CC[C@@](F)(Cl)ON[C@](O)(F)Cl",
   "reaction_energy": -113.2,
   "barrier": 21.6,
   "error": 0.9
  }
 ]
}

{
 "reactant": "C=C(C)/C(N)=C(\\C)C=N",
 "reactions_kcal_mol": [
  {
   "product": "C=C(C)C(=N)/C(C)=C\\N",
   "reaction_energy": -0.3,
   "barrier": 35.5,
   "error": 0.6,
   "type": "[1,5] hydrogen shift"
  },
  {
   "product": "C=C(C=N)C(N)=C(C)C",
   "reaction_energy": 6.2,
   "barrier": 43.8,
   "error": 0.7,
   "type": "[1,5] hydrogen shift"
  },
  {
   "product": "CC1=CNCC(C)=C1N",
   "reaction_energy": -7.5,
   "barrier": 59.6,
   "error": 2.2,
   "type": "ring closure (ring of 6)"
  }
 ]
}

{
 "reactant": "CO[C@@H](O)[C@H](ON)SC",
 "reactions_kcal_mol": [
  {
   "product": "CO.CSC(C=O)ON",
   "reaction_energy": 17.0,
   "barrier": 50.0,
   "error": 0.6,
   "type": "loss of methanol"
  },
  {
   "product": "CO/C=C(/ON)SC.O",
   "reaction_energy": 22.4,
   "barrier": 80.9,
   "error": 0.6,
   "type": "loss of water"
  },
  {
   "product": "CO[C@@H](ON)[C@H](O)SC",
   "reaction_energy": 2.4,
   "barrier": 81.0,
   "error": 2.1
  }
 ]
}

{
 "reactant": "[BH3-]/[O+]=C/CC#C",
 "reactions_kcal_mol": [
  {
   "product": "BOC1CC1=C",
   "reaction_energy": -34.2,
   "barrier": 24.1,
   "error": 0.5
  },
  {
   "product": "[BH3-]/[O+]=C\\C=C=C",
   "reaction_energy": -7.0,
   "barrier": 52.2,
   "error": 0.4,
   "type": "[1,3] shift of a group"
  },
  {
   "product": "[BH3-]/[O+]=C/C1C=C1",
   "reaction_energy": 12.7,
   "barrier": 64.7,
   "error": 0.4
  }
 ]
}

{
 "reactant": "CC1OC(Br)=NN=C1F",
 "reactions_kcal_mol": [
  {
   "product": "C/C=C(F)\\N=N/C(=O)Br",
   "reaction_energy": 11.7,
   "barrier": 43.4,
   "error": 0.7,
   "type": "ring opening"
  },
  {
   "product": "CC1=C(F)N=NC(Br)O1",
   "reaction_energy": 8.8,
   "barrier": 57.6,
   "error": 0.6,
   "type": "[1,5] hydrogen shift"
  },
  {
   "product": "C[C@@]12O[C@]1(Br)N=N[C@H]2F",
   "reaction_energy": 18.9,
   "barrier": 76.4,
   "error": 0.6
  },
  {
   "product": "CC1(Br)N=NC(F)=CO1",
   "reaction_energy": 10.5,
   "barrier": 78.0,
   "error": 0.6,
   "type": "[1,5] shift of a group"
  }
 ]
}